Computed activation energies (gas phase, electronic energies; closed-shell steps only; machine-learned potential)

Start: C[Si](C)(C)CCCO
1. CCCO[Si](C)(C)C; barrier 62 ± 1 kcal/mol
2. C=CC[Si](C)(C)C.O; barrier 72 ± 1 kcal/mol
3. C[Si](C)(C)CCC=O.[H][H]; barrier 90 ± 1 kcal/mol
4. C=O.CC[Si](C)(C)C; barrier 92 ± 1 kcal/mol
5. C=[Si](C)C.CCCO; barrier 94 ± 1 kcal/mol
6. C.C=[Si](C)CCCO; barrier 94 ± 1 kcal/mol
7. CC(O)C[Si](C)(C)C; barrier 127 ± 2 kcal/mol

---

Start: CCCC(CO)c1ccc(N)cc1
1. CCCC(CO)C1=CCC(=N)C=C1; barrier 83 ± 1 kcal/mol
2. C=O.CCCCc1ccc(N)cc1; barrier 93 ± 1 kcal/mol
3. C[C@H]1C[C@@H](CO)C2=CCC(N)=C[C@H]21; barrier 98 ± 2 kcal/mol

---

Start: C[C@H](F)C(=O)[C@](N)(O)CF
1. CC(F)C(=O)C(=O)CF.N; barrier 37 ± 1 kcal/mol
2. CC(F)C(=O)C(=N)CF.O; barrier 62 ± 1 kcal/mol
3. C[C@H](F)[C@]1(O)N[C@@]1(O)CF; barrier 66 ± 1 kcal/mol
4. CC(F)C=O.NC(=O)CF; barrier 75 ± 1 kcal/mol

---

Start: N#CCC(O)(S)C=O
1. N#CCC(=S)C=O.O; barrier 36 ± 1 kcal/mol
2. N#CC[C@]1(O)S[C@H]1O; barrier 38 ± 1 kcal/mol
3. N#CCC(=O)C=O.S; barrier 50 ± 1 kcal/mol
4. C=C=N.O=CC(O)=S; barrier 51 ± 1 kcal/mol
5. N=C1CC(O)(C=O)S1; barrier 51 ± 1 kcal/mol
6. C=O.N#CCC(O)=S; barrier 71 ± 1 kcal/mol